Computed reactions, easiest found (gas phase, no zero-point energy; products apart)

C#CC(C)(C#CC)C=C

| product | barrier (kcal/mol) | reaction energy (kcal/mol) |
|---|---|---|
| C=C=C1C(=C)C1(C)C=C | 49 ± 1 | 8 ± 1 |
| C#C[C@@]1(C)C(=C=C)[C@H]1C | 55 ± 1 | 11 ± 1 |
| C#C.C=C=C(C)C#CC | 66 ± 1 | 32 ± 1 |
| C#C.C#CC(C)=C=CC | 68 ± 1 | 35 ± 1 |
| C#CC1(C)C=CC(C)=C1 | 75 ± 1 | -35 ± 1 |

C#C/C(=C(\C)N)C(C)C

| product | barrier (kcal/mol) | reaction energy (kcal/mol) |
|---|---|---|
| C=C=C(C(=C)N)C(C)C | 53 ± 1 | 2 ± 1 |
| C#C[C@@]1([C@H](C)N)C[C@@H]1C | 89 ± 2 | 15 ± 1 |